Calculated relative energies of isomers, eV (gas phase, electronic energies; best shapes found; machine-learned potential)

C=C1C[C@@H](C)CC[C@@H]1C < C=CC(=C)CC(C)CC < C=C(C)C(C)C/C=C/C < C=CC(C)C/C(C)=C\C < C=CC(C)C/C(C)=C/C
0.00, 0.89 ± 0.02, 0.93 ± 0.02, 0.97 ± 0.02, 1.03 ± 0.02

CC/C(N)=N\SO < CCC(N)(O)N=S < CCC1(O)NN1S
0.00, 0.62 ± 0.09, 1.46 ± 0.09